[R]C=C with hydrogen sulfide (addition): computed barriers for 6 substituents R (gas phase, no zero-point energy; relative to separate molecules; lowest routes found; machine-learned potential)

R = difluoromethyl: C=CC(F)F.S → CC(S)C(F)F

barrier, kcal/mol
C=CN.S → CC(N)S: 30 ± 1
C=Cc1ccc(C(F)(F)F)cc1.S → CC(S)c1ccc(C(F)(F)F)cc1: 43 ± 2
C=CCCO.S → CC(S)CCO: 43 ± 1
C#CC=C.S → C#CC(C)S: 45 ± 2
C=CC(=O)O.S → CC(S)C(=O)O: 49 ± 1
C=CC(F)F.S → CC(S)C(F)F: 50 ± 1